Isomers by computed energy, kcal/mol (gas phase, electronic energies; best shapes found; ±0.6 kcal/mol)

COC1=NCCS1 < C/N=C(\C=S)OC < C=NC1(OC)CS1 < C=NC(C=S)OC
0.0, 25.6, 30.4, 36.6

---

C[C@]12O[C@H](C1=O)P2O < CC1=[P+]([O-])C(C=O)O1 < CC1=C(O)C(P=O)O1 < C/C(OC=C=O)=P\O
0.0, 4.4, 5.0, 7.9

---

CC1=CC[C@H]2[SiH2]SC[C@@H]12 < CC1=C[SiH2]SCC12CC2 < CC1=C2CCC1[SiH2]SC2 < C[C@H]1[C@H]2[SiH2]SC[C@@]13C[C@@H]23
0.0, 20.6, 27.1, 44.9

---

C[C@]1(O)OC=CC[C@@H]1Cl < C/C(O)=C(/Cl)C/C=C\O < C=C(O)[C@]1(Cl)C[C@@H]1CO
0.0, 15.9, 31.1

---

CC/C=C1/NCC1OC < CCC(=C=CCN)OC < CCC#CC(CN)OC
0.0, 3.1, 3.8

---

CC(=O)C(C)(C)Br < CC(=O)C(C)CBr < C=C(O)C(C)(C)Br < C=C(C)C(C)(O)Br < CC1(C)OC1(C)Br
0.0, 1.8, 11.0, 12.2, 21.5

---

CC1=CCC=NC1F < C[C@H]1C(F)=N[C@@H]2C[C@@H]21 < C=C1[C@H](F)N[C@@H]2C[C@H]12
0.0, 6.5, 19.1

---

CC(CN)N(O)C(=O)CF < C[C@H]1CN[C@@](O)(CF)N1O < CC(CN)/[N+]([O-])=C(\O)CF < C[C@H](CN)N1O[C@@]1(O)CF < CC(CN)N(O)/C(O)=C\F
0.0, 1.9, 16.6, 20.4, 25.0

---

C=C(Cl)C1N=C(C)[SiH2]O1 < C=C1NC(C(=C)Cl)O[SiH2]1 < C=C1[SiH2]O[C@H]2N1[C@]2(C)Cl < C[C@]12C[C@]3(Cl)[C@H](O[SiH2]1)N32 < C=C(Cl)/C=N/C(C)[SiH]=O
0.0, 8.8, 20.3, 22.9, 23.0

---

CCC1=CCC(C)=C(C)C1O < CC1=C(C)C(O)C2(CC1)CC2 < C/C=C(\C)CCC1(C=O)CC1
0.0, 8.5, 18.9